Easiest reactions found, calculated (gas phase, no zero-point energy; relative to separate molecules; products apart, ions in contact; closed-shell steps only)

Reactions of C=C[SiH3].Oc1ccccc1
* O[C@@]12C=C[C@@H](C=C1)C[C@H]2[SiH3], activation energy 32 ± 1 kcal/mol, ΔE = 5 ± 1 kcal/mol  ([4+2] cycloaddition)
* O=C1C=CC=CC1CC[SiH3], activation energy 32 ± 1 kcal/mol, ΔE = -6 ± 1 kcal/mol  (addition)
* OC1=C[C@H]2C=C[C@@H]1[C@@H]([SiH3])C2, activation energy 34 ± 1 kcal/mol, ΔE = 2 ± 1 kcal/mol  ([4+2] cycloaddition)
* OC1=C[C@H]2C=C[C@@H]1C[C@H]2[SiH3], activation energy 34 ± 1 kcal/mol, ΔE = 2 ± 1 kcal/mol  ([4+2] cycloaddition)
* C[C@H]([SiH3])[C@H]1C=CC=CC1=O, activation energy 34 ± 1 kcal/mol, ΔE = -6 ± 1 kcal/mol  (addition)
* C[C@H]([SiH3])[C@@H]1C=CC=CC1=O, activation energy 35 ± 1 kcal/mol, ΔE = -5 ± 1 kcal/mol  (addition)
* C=C[SiH2]C1(O)C=CCC=C1, activation energy 50 ± 1 kcal/mol, ΔE = 9 ± 1 kcal/mol  (addition)
* C=C[SiH2]C1C=CCC(O)=C1, activation energy 52 ± 1 kcal/mol, ΔE = 2 ± 1 kcal/mol  (addition)
* OC1=CCC=CC1/C=C\[SiH3], activation energy 63 ± 1 kcal/mol, ΔE = 10 ± 1 kcal/mol  (addition)


Reactions of NCCC[SiH3]
* C1CN[SiH2]C1.[H][H], activation energy 49 ± 1 kcal/mol, ΔE = -1 ± 1 kcal/mol  (loss of hydrogen)
* CCCN[SiH3], activation energy 59 ± 1 kcal/mol, ΔE = -13 ± 1 kcal/mol
* C=CC[SiH3].N, activation energy 73 ± 1 kcal/mol, ΔE = 14 ± 1 kcal/mol  (loss of ammonia)
* C=C.NC[SiH3], activation energy 86 ± 1 kcal/mol, ΔE = 29 ± 1 kcal/mol  (loss of ethylene)
* C=N.CC[SiH3], activation energy 105 ± 1 kcal/mol, ΔE = 22 ± 1 kcal/mol


Reactions of COCC(CN)CCF
* C=CC(CN)COC.F, activation energy 62 ± 1 kcal/mol, ΔE = 13 ± 1 kcal/mol  (loss of hydrogen fluoride)
* C[O+]1CCC(CN)C1.[F-], activation energy 75 ± 1 kcal/mol, ΔE = 44 ± 1 kcal/mol  (loss of fluoride)
* C=O.CC(CN)CCF, activation energy 89 ± 2 kcal/mol, ΔE = 9 ± 1 kcal/mol  (loss of formaldehyde)
* C=C(CN)COC.CF, activation energy 94 ± 1 kcal/mol, ΔE = 26 ± 1 kcal/mol  (loss of fluoromethane)
* C=N.COCCCCF, activation energy 106 ± 1 kcal/mol, ΔE = 22 ± 1 kcal/mol
* COCC(N)CCCF, activation energy 119 ± 1 kcal/mol, ΔE = -1 ± 1 kcal/mol


Reactions of C#C[C@]1(O)CCC[C@H]1N
* C=C=C(O)CCCC=N, activation energy 49 ± 1 kcal/mol, ΔE = 11 ± 1 kcal/mol
* C#CC1=CCCC1N.O, activation energy 66 ± 1 kcal/mol, ΔE = 9 ± 1 kcal/mol  (loss of water)
* C=C1O[C@]12CCC[C@H]2N, activation energy 76 ± 1 kcal/mol, ΔE = 1 ± 1 kcal/mol
* C#C.NC1CCCC1=O, activation energy 77 ± 1 kcal/mol, ΔE = 13 ± 1 kcal/mol  (loss of acetylene)


Reactions of C=CC(=C)C.C=COC(F)(F)F
* CC1=CCCC(OC(F)(F)F)C1, activation energy 25 ± 1 kcal/mol, ΔE = -47 ± 1 kcal/mol  ([4+2] cycloaddition)
* CC1=CCC(OC(F)(F)F)CC1, activation energy 25 ± 1 kcal/mol, ΔE = -47 ± 1 kcal/mol  ([4+2] cycloaddition)
* C=CC(=C)CC(C)OC(F)(F)F, activation energy 38 ± 1 kcal/mol, ΔE = -28 ± 1 kcal/mol  (addition)


Reactions of C=CC#CC.Oc1ccccc1
* CC#C[C@H](C)[C@@H]1C=CC=CC1=O, activation energy 34 ± 1 kcal/mol, ΔE = -5 ± 1 kcal/mol  (addition)
* CC#C[C@H]1C[C@H]2C=C[C@@H]1C=C2O, activation energy 36 ± 1 kcal/mol, ΔE = 3 ± 1 kcal/mol  ([4+2] cycloaddition)
* CC1=C=CC[C@]2(O)C=CC=C[C@H]12, activation energy 43 ± 1 kcal/mol, ΔE = 21 ± 1 kcal/mol  ([4+2] cycloaddition)
* CC1=C=CC[C@H]2C=CC=C[C@@]12O, activation energy 51 ± 1 kcal/mol, ΔE = 21 ± 1 kcal/mol  ([4+2] cycloaddition)
* C=C/C(=C\C)Oc1ccccc1, activation energy 54 ± 1 kcal/mol, ΔE = -26 ± 1 kcal/mol  (addition)
* CC=C=C(C)c1ccccc1O, activation energy 55 ± 1 kcal/mol, ΔE = -28 ± 1 kcal/mol  (addition)


Reactions of CC(C)(C)CC(O)CN
* CC(C)(C)/C=C/CN.O, activation energy 72 ± 1 kcal/mol, ΔE = 15 ± 1 kcal/mol  (loss of water)
* CC(C)(C)C/C=C\N.O, activation energy 76 ± 1 kcal/mol, ΔE = 10 ± 1 kcal/mol  (loss of water)
* C=C(O)CC(C)(C)C.N, activation energy 77 ± 1 kcal/mol, ΔE = 11 ± 1 kcal/mol  (loss of ammonia)
* CC(C)(C)C.NCC=O, activation energy 89 ± 1 kcal/mol, ΔE = 14 ± 1 kcal/mol
* CC(C)(C)CC(=O)CN.[H][H], activation energy 93 ± 1 kcal/mol, ΔE = 22 ± 1 kcal/mol  (loss of hydrogen)
* CC(C)(C)CC=O.CN, activation energy 94 ± 1 kcal/mol, ΔE = 17 ± 1 kcal/mol  (loss of methylamine)


Reactions of C=C.c1ccoc1
* C1=C[C@@H]2CC[C@H]1O2, activation energy 23 ± 1 kcal/mol, ΔE = -14 ± 1 kcal/mol  ([4+2] cycloaddition)
* C=CC1C=CCO1, activation energy 55 ± 1 kcal/mol, ΔE = -4 ± 1 kcal/mol  (addition)
* C=CC1CC=CO1, activation energy 64 ± 1 kcal/mol, ΔE = -8 ± 1 kcal/mol  (addition)
* C=CC1C=COC1, activation energy 79 ± 2 kcal/mol, ΔE = -6 ± 1 kcal/mol  (addition)
* CCc1ccoc1, activation energy 92 ± 1 kcal/mol, ΔE = -27 ± 1 kcal/mol  (addition)


Reactions of C=C(O)N(C)C(C)(P)CC
* C=C([O-])[NH+](C)C(C)(P)CC, activation energy 32 ± 1 kcal/mol, ΔE = 11 ± 1 kcal/mol  ([1,3] hydrogen shift)
* C/N=C(\C)O.CCC(C)=P, activation energy 37 ± 1 kcal/mol, ΔE = -3 ± 1 kcal/mol
* CCC(C)(P)N(C)C(C)=O, activation energy 40 ± 1 kcal/mol, ΔE = -22 ± 1 kcal/mol  ([1,3] hydrogen shift)
* C#CN(C)C(C)(P)CC.O, activation energy 71 ± 1 kcal/mol, ΔE = 32 ± 1 kcal/mol  (loss of water)
* C/C=C(/C)P.C=C(O)NC, activation energy 77 ± 1 kcal/mol, ΔE = 10 ± 1 kcal/mol


Reactions of CC1=C[C@H]2C[C@@H]1NN2
* CC1=CCC=C1.N=N, activation energy 31 ± 1 kcal/mol, ΔE = 16 ± 1 kcal/mol  (retro-[4+2] cycloaddition)
* C[C@H]1C=CC[C@@H]1N=N, activation energy 49 ± 1 kcal/mol, ΔE = -3 ± 1 kcal/mol
* CC1=[C-][C@H]2C[C@@H]1N[NH2+]2, activation energy 82 ± 1 kcal/mol, ΔE = 67 ± 1 kcal/mol  (hydrogen shift)
* C=C1C=CCC1NN, activation energy 85 ± 1 kcal/mol, ΔE = 2 ± 1 kcal/mol
* C/C=C/C1C=CNN1, activation energy 89 ± 2 kcal/mol, ΔE = 7 ± 1 kcal/mol


Reactions of OCC/C=C\C(F)(F)F
* C=CCC(F)(F)F.C=O, activation energy 45 ± 1 kcal/mol, ΔE = 16 ± 1 kcal/mol  (loss of formaldehyde)
* C=C/C=C\C(F)(F)F.O, activation energy 64 ± 1 kcal/mol, ΔE = 8 ± 1 kcal/mol  (loss of water)
* FC(F)(F)CC1CCO1, activation energy 66 ± 1 kcal/mol, ΔE = 4 ± 1 kcal/mol
* OCCC(F)C=C(F)F, activation energy 70 ± 1 kcal/mol, ΔE = 13 ± 1 kcal/mol  ([1,3] shift of a group)
* F.OC/C=C/C=C(F)F, activation energy 72 ± 1 kcal/mol, ΔE = 24 ± 1 kcal/mol  (loss of hydrogen fluoride)
* F.OC/C=C\C=C(F)F, activation energy 77 ± 1 kcal/mol, ΔE = 25 ± 1 kcal/mol  (loss of hydrogen fluoride)
* F.OCCC=C=C(F)F, activation energy 85 ± 1 kcal/mol, ΔE = 45 ± 1 kcal/mol  (loss of hydrogen fluoride)
* O=CC/C=C\C(F)(F)F.[H][H], activation energy 91 ± 1 kcal/mol, ΔE = 25 ± 1 kcal/mol  (loss of hydrogen)


Reactions of C/C(N)=C(C)/C(O)=C(/C)N
* CC(=N)/C(O)=C(/C)C(C)N, activation energy 38 ± 1 kcal/mol, ΔE = 1 ± 1 kcal/mol  ([1,5] hydrogen shift)